Calculated start, saddle point and product (gas phase, no zero-point energy; ±0.6 kcal/mol)

CC(C)(C)C(=O)CCl → CC(C)(C)/C(O)=C\Cl ([1,3] hydrogen shift)

Start (Å)
C 0.413 0.556 -1.268
C 0.046 0.350 0.200
C -1.364 0.894 0.470
C 1.045 1.089 1.089
C 0.052 -1.125 0.608
O 0.139 -1.454 1.769
C -0.046 -2.220 -0.444
Cl -1.660 -2.221 -1.208
H 0.395 1.624 -1.492
H -0.288 0.064 -1.939
H 1.420 0.194 -1.482
H -1.649 0.714 1.505
H -1.373 1.970 0.290
H -2.102 0.429 -0.181
H 1.027 2.151 0.844
H 2.060 0.719 0.933
H 0.796 0.965 2.140
H 0.683 -2.088 -1.239
H 0.085 -3.178 0.046

Saddle point (Å), 63.7 kcal/mol above the start
C 0.450 0.726 -1.298
C 0.058 0.369 0.137
C -1.406 0.765 0.396
C 0.962 1.088 1.133
C 0.147 -1.110 0.337
O 0.656 -1.610 1.404
C -0.274 -2.239 -0.446
Cl -1.570 -2.123 -1.628
H 0.347 1.802 -1.440
H -0.185 0.220 -2.021
H 1.487 0.456 -1.495
H -1.702 0.511 1.414
H -1.497 1.843 0.270
H -2.082 0.273 -0.300
H 0.866 2.163 0.988
H 2.006 0.812 0.989
H 0.689 0.848 2.159
H 0.594 -2.724 -0.885
H 0.135 -2.640 0.929

Product (Å), 12.8 kcal/mol from the start
C 0.460 0.809 -1.297
C 0.011 0.333 0.089
C -1.458 0.700 0.327
C 0.861 1.051 1.138
C 0.188 -1.172 0.204
O 1.037 -1.531 1.218
C -0.372 -2.138 -0.536
Cl -1.463 -1.902 -1.851
H 0.365 1.895 -1.352
H -0.140 0.373 -2.091
H 1.503 0.548 -1.471
H -1.775 0.378 1.319
H -1.573 1.783 0.267
H -2.115 0.243 -0.409
H 0.700 2.124 1.033
H 1.921 0.849 1.003
H 0.585 0.760 2.149
H -0.169 -3.180 -0.341
H 1.111 -2.489 1.242

Changing bonds at start, saddle and product (Å; atoms numbered as listed): C7-H19 1.08, 1.49, 2.34; O6-H19 2.44, 1.25, 0.96